Lowest calculated barriers found (gas phase, electronic energies; products apart; closed-shell steps only; machine-learned potential, ±0.3 kcal/mol)

product, barrier, reaction energy (kcal/mol)

**C[SiH](F)Br**
Br.C=[SiH]F	84.8	83.6  (loss of hydrogen bromide)
C=[Si](F)Br.[H][H]	91.0	67.8  (loss of hydrogen)
F[SiH2]CBr	97.9	40.8
FC[SiH2]Br	117.7	64.4